Computed reactions and their energies (gas phase, electronic energies; products apart; closed-shell steps only; ±0.6 kcal/mol)

NC1(CF)N=C1P

| product | reaction energy (kcal/mol) | kind |
|---|---|---|
| N#CP.N[C]CF | 15.8 | retro-[2+1] cycloaddition |
| N/C(CF)=N\C#[PH2] | 9.7 | ring opening |
| N#CC(=N)CF.P | -8.7 |  |
| N#CC(N)(P)CF | -30.1 |  |
| N=C(P)/C(N)=C/F | -18.2 |  |
| [C-]#[N+]C(N)(P)CF | -9.2 |  |
| NC1(P)N=C1CF | 6.7 | [1,3] shift of a group |

* * *

C#CC(=N)C(=O)N1CC(C)O1

| product | reaction energy (kcal/mol) | kind |
|---|---|---|
| C#CC(=N)C(=O)N=C.CC=O | -22.5 | retro-[2+2] cycloaddition |
| C#CC(=N)C(=O)N(O)/C=C/C | -13.0 |  |

* * *

CO[Si@@H](NO)[C@H]1C[SiH2]1

| product | reaction energy (kcal/mol) | kind |
|---|---|---|
| CO[SiH]1CC[SiH2]ON1 | -50.8 |  |
| CO[Si@@](N)(O)[C@H]1C[SiH2]1 | -89.1 |  |
| CO[Si](=N)C1C[SiH2]1.O | -13.9 | loss of water |

* * *

CCC(C)(CC)C(C)(C)O

| product | reaction energy (kcal/mol) | kind |
|---|---|---|
| C.CCC(C)(CC)C(C)=O | 2.1 | loss of methane |
| C=C(CC)C(C)(C)O.CC | 17.6 | loss of ethane |

* * *

N/C(P)=C/C(N)CN=O

| product | reaction energy (kcal/mol) | kind |
|---|---|---|
| N.NC(=P)/C=C\CN=O | 7.4 | loss of ammonia |
| N[C@@H]1C=NO[C@@](N)(P)C1 | -25.4 |  |
| NC([CH-]C([NH3+])=P)CN=O | 30.5 | [1,3] hydrogen shift |
| N=C(P)CC(N)CN=O | -2.8 | [1,3] hydrogen shift |

* * *

CC1(C)C=NCNC1

| product | reaction energy (kcal/mol) | kind |
|---|---|---|
| C=N.C=NC=C(C)C | 36.5 | retro-[4+2] cycloaddition |
| C=NCNC=C(C)C | 20.0 |  |
| C.CC1=CN=CNC1 | 7.9 | loss of methane |
| [C-]#[N+]CNCC(C)C | 22.0 |  |